Computed reactions and barriers (gas phase, no zero-point energy; products apart; machine-learned potential)

N(=[CH2:1])[PH:2][CH2:3][CH3:4]>>N([CH3:1])=[PH:2].[CH2:3]=[CH2:4]
broken P2-C3, C4-H5; formed C1-H5
barrier 48 ± 1 kcal/mol, reaction energy +35 ± 1 kcal/mol

C=[N:1][PH:2]CC>>C=[NH+:1][P-:2]CC
broken P2-H3; formed N1-H3
barrier 56 ± 1 kcal/mol, reaction energy +16 ± 1 kcal/mol

CC[PH:2]N=[CH2:1]>>CC/[P:2]=N/[CH3:1]
broken P2-H3; formed C1-H3
barrier 58 ± 1 kcal/mol, reaction energy 0 ± 1 kcal/mol

C=[N:1][PH:2][CH2:3]C>>C=[NH:1].C[CH:3]=[PH:2]
broken N1-P2, C3-H4; formed N1-H4
barrier 61 ± 1 kcal/mol, reaction energy +29 ± 1 kcal/mol

C(P[N:2]=[CH2:1])[CH3:3]>>C1P[NH:2][CH2:1][CH2:3]1
broken C3-H4; formed C1-C3, N2-H4
barrier 85 ± 1 kcal/mol, reaction energy -17 ± 1 kcal/mol

C=N[PH:1][CH2:2][CH3:3]>>C=N[P:1]=[CH2:2].[CH4:3]
broken P1-H4, C2-C3; formed C3-H4
barrier 92 ± 2 kcal/mol, reaction energy +19 ± 1 kcal/mol